Computed reactions and their energies (electronic energies, gas phase; relative to separate molecules; closed-shell steps only; machine-learned potential, ±0.7 kcal/mol)

reaction, reaction energy (kcal/mol)
CO[C@H]1CNC[C@H](C)[C@@H]1O>>CO[C-]1C[NH2+]C[C@H](C)[C@@H]1O  69.8
CO[C@H]1CNC[C@H](C)[C@@H]1O>>CO[C@@H](C)[C@@H](O)[C@@H](C)C=N  6.8
CO[C@H]1CNC[C@H](C)[C@@H]1O>>COCCNCC(C)C=O  13.6
CO[C@H]1CNC[C@H](C)[C@@H]1O>>C=NC[C@H](OC)[C@@H](O)CC  17.2
O=C1C=NC(Cl)N=N1.S=CC1C=N1>>O=c1cnc(Cl)nn1[C@H]1N[C@H]1C=S  -65.6
O=C1C=NC(Cl)N=N1.S=CC1C=N1>>[O-]C1=N[NH+](C2=NC2C=S)C(Cl)N=C1  0.0
C=C(C)/C(N)=C(/Cl)C(=C)Br>>CC1=C(N)C(Cl)=C(Br)CC1  -19.4
C=C(C)/C(N)=C(/Cl)C(=C)Br>>CC1=C(N)[C@]2(Cl)C[C@]2(Br)C1  -9.2